Computed reactions, easiest found (gas phase, electronic energies; relative to separate molecules; products apart, ions in contact; closed-shell steps only; machine-learned potential)

reaction, barrier, reaction energy (kJ/mol)
C=Cc1cc[nH]n1 -> C=Cc1ccn[nH]1 | 212 ± 2 | 3 ± 2
C=Cc1cc[nH]n1 -> C=CC1=CCN=N1 | 230 ± 2 | 109 ± 2
C=Cc1cc[nH]n1 -> C=CC1=N[NH2+][C-]=C1 | 371 ± 2 | 290 ± 2
C=Cc1cc[nH]n1 -> C#C.[c-]1cc[nH][nH+]1 | 449 ± 2 | 391 ± 2
NOC1=C([S+](CCCl)OBr)C[N-]1 -> NOC1=NC[C-]1/[S+]=C/CCl.OBr | 127 ± 4 | 48 ± 4
NOC1=C([S+](CCCl)OBr)C[N-]1 -> NOC1=[N+]=CC1SCCCl.[O-]Br | 309 ± 9 | 180 ± 9
COC(=C=O)C(C)(N)O -> COC(=C=O)C(C)=O.N | 161 ± 3 | 9 ± 3
COC(=C=O)C(C)(N)O -> CO[C@@]1(C=O)C[C@@]1(N)O | 232 ± 3 | -1 ± 3
COC(=C=O)C(C)(N)O -> C=O.CC(N)(O)C#CO | 286 ± 3 | 144 ± 3
C[C@@H]1OC(=O)N[C@@H]1O -> CC(C=O)OC(N)=O | 222 ± 2 | 28 ± 2
C[C@@H]1OC(=O)N[C@@H]1O -> C[C@@H]1OC(O)=N[C@@H]1O | 240 ± 2 | 66 ± 2
C[C@@H]1OC(=O)N[C@@H]1O -> CC1C=NC(=O)O1.O | 251 ± 2 | 83 ± 2
C[C@@H]1OC(=O)N[C@@H]1O -> CC(C=N)OC(=O)O | 297 ± 2 | 52 ± 2
C[C@@H]1OC(=O)N[C@@H]1O -> C=CC(O)NC(=O)O | 299 ± 3 | 40 ± 2
C[C@@H]1OC(=O)N[C@@H]1O -> C[C@H](O)[C@@H](O)N=C=O | 355 ± 2 | 68 ± 2
C=NC1(C)ONC1=C=N -> C=NC(C)([O-])C(=N)C#[NH+] | 94 ± 3 | -31 ± 3
C=NC1(C)ONC1=C=N -> C/C1=N/CNC#CNO1 | 175 ± 3 | 50 ± 3
C=NC1(C)ONC1=C=N -> C#N.CC1=C(C=N)NO1 | 192 ± 3 | -40 ± 3
FC1=C(Cl)CO1.N#CCC(=N)Cl -> N=C(Cl)CC(=N)C1(F)OC=C1Cl | 186 ± 4 | -53 ± 4
FC1=C(Cl)CO1.N#CCC(=N)Cl -> N=C(Cl)C=C=N[C@@]1(Cl)CO[C@@H]1F | 209 ± 4 | -45 ± 4
C[C@@H](O)[C@@]1(Cl)CCO1 -> C/C(O)=C1/CCO1.Cl | 179 ± 2 | 96 ± 2
C[C@@H](O)[C@@]1(Cl)CCO1 -> CC(O)C1=CCO1.Cl | 182 ± 2 | 117 ± 2
C[C@@H](O)[C@@]1(Cl)CCO1 -> C=C.CC(O)C(=O)Cl | 251 ± 2 | 15 ± 2
C[C@@H](O)[C@@]1(Cl)CCO1 -> C=C(Cl)C(C)O.C=O | 258 ± 3 | 75 ± 2
C[C@@H](O)[C@@]1(Cl)CCO1 -> CC(O)C(=O)CCCl | 274 ± 2 | -78 ± 2
C[C@@H](O)[C@@]1(Cl)CCO1 -> C=CC1(Cl)CCO1.O | 313 ± 2 | 75 ± 2
NC#C/C(N)=C/O -> N=C=[C-]/C([NH3+])=C/O | 251 ± 2 | 180 ± 2
NC#C/C(N)=C/O -> NC=C=C(N)C=O | 306 ± 2 | -48 ± 2
NC#C/C(N)=C/O -> N=C(C#CN)C=O.[H][H] | 309 ± 2 | 115 ± 2
C=C(BO)CC.CB(O)P -> CCC(C)B(O)OB(C)P | 128 ± 3 | -223 ± 3
C=C(BO)CC.CB(O)P -> C.C=C(BOB(O)P)CC | 174 ± 3 | -114 ± 3
C=C(BO)CC.CB(O)P -> CCC(C)(BO)PB(C)O | 186 ± 3 | -92 ± 3
C=C(BO)CC.CB(O)P -> CCC(BO)COB(C)P | 216 ± 3 | -43 ± 3
C=C(BO)CC.CB(O)P -> CCC(BO)CPB(C)O | 241 ± 3 | -77 ± 3
CN[C@@](N)(O)[C@H](C)Cl -> CNC(=N)C(C)Cl.O | 175 ± 2 | 25 ± 2
CN[C@@](N)(O)[C@H](C)Cl -> CC(Cl)C(=N)O.CN | 207 ± 2 | 51 ± 2
O=C1OCC1(S)CO -> C=C(S)CO.O=C=O | 182 ± 3 | -63 ± 2
O=C1OCC1(S)CO -> C=O.OC1=C(S)CO1 | 229 ± 2 | 211 ± 2
O=C1OCC1(S)CO -> C=O.O=C=C(S)CO | 249 ± 3 | 153 ± 2
O=C1OCC1(S)CO -> O=COCC(=S)CO | 295 ± 2 | 23 ± 2
O=C1OCC1(S)CO -> COC(=O)C(=S)CO | 310 ± 2 | 7 ± 2
O=C1OCC1(S)CO -> O=C1OC/C1=C\O.S | 320 ± 3 | 79 ± 2
O=C1OCC1(S)CO -> CO.O=C1OCC1=S | 365 ± 2 | 128 ± 2
O=C1OCC1(S)CO -> O=C=C(CO)COS | 374 ± 2 | 146 ± 2
O=C1OCC1(S)CO -> O=C1CC(O)(S)CO1 | 395 ± 2 | -73 ± 2
C#CCc1cc(C(C)(C)C)n[nH]1 -> C#CCc1cc(C(C)(C)C)[nH]n1 | 216 ± 4 | 0 ± 4
C#CCc1cc(C(C)(C)C)n[nH]1 -> C=C1CC12C=C(C(C)(C)C)N=N2 | 303 ± 4 | 113 ± 4